Computed activation energies (gas phase, no zero-point energy; relative to separate molecules; machine-learned potential, ±0.8 kcal/mol)

Start: Cl/C=C\CBr.O=CC12CC1=N2

| product | barrier (kcal/mol) | kind |
|---|---|---|
| O=CC1=N[C@]2(C1)[C@H](CBr)[C@@H]2Cl | 8 |  |